Calculated reactions, lowest barriers found (gas phase, electronic energies; closed-shell steps only; ±3 kJ/mol)

Reactant: C[C@@]1(C=O)C(=S)C[C@]1(C)F
Product: C/C(=C/O)C(C)(F)C=C=S
Barrier: 165 kJ/mol
Reaction energy: 37 kJ/mol

Reactant: C[C@@]1(C=O)C(=S)C[C@]1(C)F
Product: CC(=C=O)C(C)(F)CC=S
Barrier: 216 kJ/mol
Reaction energy: 9 kJ/mol

Reactant: C[C@@]1(C=O)C(=S)C[C@]1(C)F
Product: C=C(F)CC(=S)/C(C)=C/O
Barrier: 240 kJ/mol
Reaction energy: 15 kJ/mol

---

Reactant: C=C1OC[C@H](C)[C@@H](F)O1
Product: C=C(C)C(F)OC(C)=O
Barrier: 244 kJ/mol
Reaction energy: -70 kJ/mol

Reactant: C=C1OC[C@H](C)[C@@H](F)O1
Product: CC(=O)OC/C(C)=C/F
Barrier: 270 kJ/mol
Reaction energy: -52 kJ/mol